Computed reactions and their energies (gas phase, no zero-point energy; reactants and products apart; closed-shell steps only; from a machine-learned potential)

Reactions of C=P.c1cc(C2CN2)ccn1
1. C1=N[C@@H]2C=C([C@H]3CN3)[C@H]1PC2; ΔE -15.4 ± 0.8 kcal/mol  ([4+2] cycloaddition)
2. C1=N[C@@H]2C=C([C@@H]3CN3)[C@H]1PC2; ΔE -14.1 ± 0.8 kcal/mol  ([4+2] cycloaddition)
3. C1=N[C@@H]2C=C([C@@H]3CN3)[C@H]1CP2; ΔE -11.2 ± 0.8 kcal/mol  ([4+2] cycloaddition)
4. C=P[C@@H]1CN=CC=C1[C@H]1CN1; ΔE 5.2 ± 0.8 kcal/mol  (addition)

Reactions of C1CC2NC2=N1.FCC12CP1N2
1. C=C(CF)NP1N2CC[C@@H]3N[C@@]321; ΔE -65.7 ± 0.8 kcal/mol

Reactions of C=C(C)C1CN1.CO
1. COC[C@@H](C)[C@H]1CN1; ΔE -14.8 ± 0.6 kcal/mol  (addition)
2. COC[C@@H](C)[C@@H]1CN1; ΔE -15.6 ± 0.6 kcal/mol  (addition)

Reactions of COCC1CN1.S
1. COCC(N)CS; ΔE -33.1 ± 0.5 kcal/mol
2. CS.OCC1CN1; ΔE -8.5 ± 0.5 kcal/mol
3. CNC(S)COC; ΔE -28.0 ± 0.5 kcal/mol

Reactions of C=C[C@@](C)(CO)[C@@H](C)N
1. C/C=C(/C)C(C)N.C=O; ΔE 19.0 ± 0.6 kcal/mol  (loss of formaldehyde)
2. C/C=C(/C)CO.C=CN; ΔE 20.9 ± 0.6 kcal/mol
3. C[C@@H](N)[C@]1(C)CO[C@@H]1C; ΔE 6.8 ± 0.6 kcal/mol
4. C=CC(C)CO.CC=N; ΔE 18.6 ± 0.6 kcal/mol
5. C[C@@]1(CO)CCC[C@H]1N; ΔE -18.0 ± 0.6 kcal/mol

Reactions of BO.C#CC1CN1
1. C#CC(BO)NC; ΔE -39.5 ± 0.5 kcal/mol
2. C#CCNCBO; ΔE -35.5 ± 0.5 kcal/mol
3. BOC(=C)C1CN1; ΔE -28.0 ± 0.5 kcal/mol  (addition)

Reactions of O=CNC(=S)S
1. N=C(S)SC=O; ΔE 15.0 ± 0.4 kcal/mol  ([1,3] shift of a group)
2. O=CN=C(S)S; ΔE 13.0 ± 0.4 kcal/mol  ([1,3] hydrogen shift)
3. O/C=N/C(=S)S; ΔE 10.8 ± 0.4 kcal/mol  ([1,3] hydrogen shift)
4. N=COC(=S)S; ΔE 22.7 ± 0.4 kcal/mol  ([1,3] shift of a group)
5. O=CN=C=S.S; ΔE 18.7 ± 0.4 kcal/mol  (loss of hydrogen sulfide)

Reactions of CC1=NC=NCCN1N
1. CC1N=CN=CCN1N; ΔE 13.3 ± 0.6 kcal/mol  ([1,5] hydrogen shift)
2. C=C1[N-]C=NCC[NH+]1N; ΔE 38.2 ± 0.6 kcal/mol  ([1,3] hydrogen shift)
3. C[C@@]12N=CNC[C@@H]1N2N; ΔE 11.4 ± 0.6 kcal/mol